Computed reactions and barriers (gas phase, no zero-point energy; products apart; closed-shell steps only; from a machine-learned potential, ±0.3 kcal/mol)

reactant: CC1=C[C:1](C)([CH3:2])C[CH2:3]1
product: CC1=[CH:3]C[C:1](C)=C1.[CH4:2]
bonds: broken C1-C2, C3-H4; formed C2-H4
reaction energy: +15.5 kcal/mol
barrier: 76.2 kcal/mol

reactant: CC1([CH3:3])CC[C:1](C)=[CH:2]1
product: C[C@@]12CC[C@@H:1](C)[C@@H:2]1[CH2:3]2
bonds: broken C3-H4; formed C1-H4, C2-C3
reaction energy: +12.0 kcal/mol
barrier: 85.9 kcal/mol